Calculated barriers (gas phase, electronic energies; relative to separate molecules)

reaction, barrier (kcal/mol)
BC.N=C=NCCCl -> CBC(CCl)N=C=N.[H][H] | 23.6 ± 0.6
BC.N=C=NCCCl -> CBC(Cl)CN=C=N.[H][H] | 29.1 ± 0.6
BC.N=C=NCCCl -> CBCl.CCN=C=N | 46.0 ± 0.6
C=CC(=C)C.O=C1C=C(Br)C(=O)N1 -> CC1=CC[C@@H]2C(=O)NC(=O)[C@]2(Br)C1 | 16.7 ± 0.9
C=CC(=C)C.O=C1C=C(Br)C(=O)N1 -> CC1=CC[C@@]2(Br)C(=O)NC(=O)[C@H]2C1 | 16.9 ± 0.9
C=CC(=C)C.O=C1C=C(Br)C(=O)N1 -> CC1=CCOC2(C=C(Br)C(=O)N2)C1 | 34.5 ± 0.9
C=CC(=C)C.O=C1C=C(Br)C(=O)N1 -> C=C[C@@]1(C)C[C@H]2C(=O)NC(=C2Br)O1 | 55.3 ± 0.9
C=CC(=C)C.O=C1C=C(Br)C(=O)N1 -> C=C[C@@]1(C)C[C@@H]2C(=O)NC(=C2Br)O1 | 58.3 ± 0.9
C[Si](C)(C)C1=CC(=O)NC1=O.O=COO -> C[Si](C)(C)[C@@]12O[C@@H]1C(=O)NC2=O.O=CO | 21.7 ± 1.1
C[Si](C)(C)C1=CC(=O)NC1=O.O=COO -> C[Si](C)(C)C1=CC(=O)[NH+]([O-])C1=O.O=CO | 36.8 ± 1.1
C#[N+][O-].N=C=NCCN -> NCC/N=c1/[nH]cno1 | 20.4 ± 0.6
C#[N+][O-].N=C=NCCN -> [NH+]#CN(/C=N\[O-])CCN | 22.2 ± 0.6
C#[N+][O-].N=C=NCCN -> N=c1oncn1CCN | 25.6 ± 0.6
C#[N+][O-].N=C=NCCN -> N=C=NCC(N)/C=N\O | 49.1 ± 0.6
C#[N+][O-].N=C=NCCN -> N#CN.[C-]#[N+]OCCN | 75.0 ± 0.6